Substituent effects on [R]CC(O)CCl (loss of water), computed (electronic energies, gas phase; products apart; closed-shell steps only; lowest routes found; from a machine-learned potential, ±0.4 kcal/mol)

R = silyl: OC(C[SiH3])CCl → O.[SiH3]/C=C/CCl

R,barrier / kcal/mol,reaction energy / kcal/mol
silyl,67.5,+15.7
propynyl,70.5,+13.7
methyl,73.2,+14.1
H,73.3,+17.6
bromo,74.8,+17.9